[1,2] shift of a group: 10 computed examples (gas phase, electronic energies; closed-shell steps only; from a machine-learned potential, ±0.5 kcal/mol)

(barrier, reaction energy; kcal/mol)
NC(Cl)(Cl)N=O → N/C(Cl)=[N+](\[O-])Cl: 26, 14
FC1C=COC=C1 → FC1C=C[CH-][O+]=C1: 43, 30
CC(F)P(C=O)CO → CC=P(F)(C=O)CO: 56, 0
CP(CN)CBr → C=P(C)(N)CBr: 78, 8
O=[N+]([O-])C1C=COC=C1 → O=NOC1C=COC=C1: 39, 1
O[C@@H]1O[C@H]2OC=C1O2 → O[C@@H]1O[C@@H]2O[C][C@H]1O2: 19, -7
NC/C=N/C[SiH3] → [CH2-]/[N+]([SiH3])=C/CN: 36, 28
N#Cc1ccc(C(N)[O-])cc1 → N#C[C-]1C=CC(N)(C=O)C=C1: 23, 10
COC1=CC(=O)C=CC1(N)[O-] → COC1(N)C=C([O-])C=CC1=O: 18, -8
CCOB(C)C(=S)COC → CCO[B-](C)(C#[S+])COC: 47, 38